Calculated barriers (electronic energies, gas phase; relative to separate molecules)

{
  "reactant": "C=COOC(O)F",
  "reactions_kcal_mol": [
    {
      "product": "CC=O.O=C(O)F",
      "barrier": 19,
      "error": 1,
      "type": "loss of acetaldehyde"
    },
    {
      "product": "C=COOC=O.F",
      "barrier": 38,
      "error": 1,
      "type": "loss of hydrogen fluoride"
    }
  ]
}


{
  "reactant": "C=NOC(=O)F.CC(=N)CCF",
  "reactions_kcal_mol": [
    {
      "product": "C=NOC(O)(F)NC(=C)CCF",
      "barrier": 26,
      "error": 1,
      "type": "addition"
    },
    {
      "product": "C=NOC(O)(F)/N=C(\\C)CCF",
      "barrier": 31,
      "error": 1,
      "type": "addition"
    }
  ]
}


{
  "reactant": "FC1=C(Cl)CN1.NSC1=CC1",
  "reactions_kcal_mol": [
    {
      "product": "NSC1(C2(Cl)CN=C2F)CC1",
      "barrier": 14,
      "error": 1,
      "type": "addition"
    },
    {
      "product": "NS[C@@H]1C[C@H]1[C@@]1(Cl)CN=C1F",
      "barrier": 16,
      "error": 1,
      "type": "addition"
    },
    {
      "product": "FC1=C(Cl)C[N-]1.N[S+]=C1CC1",
      "barrier": 35,
      "error": 2,
      "type": "hydrogen transfer between molecules"
    },
    {
      "product": "F[C@@]1(NSC2=CC2)NC[C@H]1Cl",
      "barrier": 43,
      "error": 1,
      "type": "addition"
    }
  ]
}


{
  "reactant": "C=C(C)/C(=C(/C)CO)C(F)Cl",
  "reactions_kcal_mol": [
    {
      "product": "CC1=C(C(F)Cl)C(C)(C)OC1",
      "barrier": 50,
      "error": 1
    },
    {
      "product": "C=C(C)[C@@H]([C@@H](F)Cl)[C@@]1(C)CO1",
      "barrier": 67,
      "error": 1
    }
  ]
}